Isomers, calculated energies in kcal/mol (electronic energies, gas phase; best shapes found; machine-learned potential, ±0.6 kcal/mol)

O=CC1(Br)CCNC1  0.0
C=NCCC(Br)C=O  12.7
BrC1=COCNCC1  12.8
C=C/C(Br)=C\OCN  22.1
C=NCO/C=C(\C)Br  29.1
C=NCOCC(=C)Br  31.6

---

CC1=C(C)[C@](N)(O)N[C@@H]1C  0.0
CC1=C(N)N[C@H](C)[C@]1(C)O  1.6
C=C[C@](C)(O)[C@@H](C)C(=N)N  8.1
CC1=C([NH-])[NH2+][C@H](C)[C@]1(C)O  35.6
CC1=C([NH3+])[N-][C@H](C)[C@]1(C)O  54.8

---

OC(Cl)Cc1ccccc1  0.0
Cl[C@H]1CC2=CC=CC[C@@H]2O1  25.4
OC(Cl)C=C1C=CCC=C1  29.6
Cl[C@H]1C[C@@]2(C=CC=CC2)O1  42.1

---

C=CC#CC(C)N  0.0
C/C=C1/[C@H]2[C@H](C)N12  19.8
CC=C=C1NC1C  20.2